Loss of acetaldehyde, calculated (gas phase, no zero-point energy; products apart; closed-shell steps only; ±0.6 kcal/mol)

(reaction energy; kcal/mol)
CC[NH+]([BH-](C)C)C(C)=O>>CC=O.CCNB(C)C  -11.0
CC(O)OC(Br)=C=O>>CC=O.O=CC(=O)Br  -11.2
CC(O)SC1=CCCCO1>>CC=O.S=C1CCCCO1  8.5
C/C=C/C(C)(N)OCC>>CC/C=C(/C)N.CC=O  6.5
C=C(COCC)C(C)=O>>C=C(C)C(C)=O.CC=O  2.6
CC(O)OC(Br)=C=O>>CC=O.O=C=C(O)Br  18.5
CC(O)SC1=CCCCO1>>CC=O.SC1=CCCCO1  15.4
CCOB(C)NCCO>>CC=O.CCOB(C)N  2.4
C=C(CC(=O)Br)C(C)O>>C=CCC(=O)Br.CC=O  16.9
C/C=C(\C)[C@H](OC)[C@H](C)O>>C/C=C(\C)COC.CC=O  18.9